[3,3] sigmatropic shift: 12 computed examples (electronic energies, gas phase; closed-shell steps only; from a machine-learned potential)

(barrier, reaction energy; eV)
- C=C=CC[O+](C)C(C)=O → C=CC(=C)/[O+]=C(/C)OC: 0.42 ± 0.02, -1.25 ± 0.02
- C=CC(C)OC#CCC → C/C=C/CC(=C=O)CC: 0.76 ± 0.02, -1.60 ± 0.02
- C=CC(=O)C(C)(N=S)C(C)=N → CC(=N)/C(C)=N/SCC=C=O: 0.84 ± 0.09, -1.03 ± 0.09
- C=C[C@H](SC(=C)C)[Si@@H](C)N → CC(=S)CC/C=C/[SiH](C)N: 0.98 ± 0.03, -0.19 ± 0.03
- CC(/C=C/O)C(=C=S)CN → C/C=C/C(O)SC#CCN: 1.54 ± 0.03, +0.73 ± 0.03
- C=C(F)N(N)CC=N → C=CNC/C(F)=N/N: 1.72 ± 0.03, -0.51 ± 0.02
- C=C1CCC(=C)N(C)C1N → CN=C1CCC(=CN)CC1: 1.99 ± 0.03, -0.32 ± 0.03
- C=C=C(COC=O)SCO → C=C(OC=O)C(=C)SCO: 2.02 ± 0.03, -0.59 ± 0.03
- O=C1PCC[C@]1(Cl)[C@@H]1C=N1 → ClC1=C(OC2C=N2)PCC1: 2.28 ± 0.03, +0.76 ± 0.03
- C=C=C1CC(=S)OC1=O → C=C1SC(=O)CC1=C=O: 2.48 ± 0.03, -0.47 ± 0.03
- C#CCC1CC(=O)NC1=O → C=C=COC1=CCC(=O)N1: 2.68 ± 0.03, +1.64 ± 0.03
- Cl/C=C1/CCN=CO1 → C=N[C@H]1OC(=C)[C@@H]1Cl: 3.30 ± 0.09, +1.12 ± 0.02